Easiest reactions found, calculated (electronic energies, gas phase; products apart; ±0.7 kcal/mol)

C[C@]1(CN)O[C@H](F)C1=S

| product | reaction energy (kcal/mol) | barrier (kcal/mol) | kind |
|---|---|---|---|
| C=N.CC1=C(S)C(F)O1 | 29.4 | 39.8 |  |

CO[C@H](S)[C@@H]1NC[C@@]1(F)Cl

| product | reaction energy (kcal/mol) | barrier (kcal/mol) | kind |
|---|---|---|---|
| CO.F[C@@]1(Cl)CN[C@H]1C=S | 17.8 | 42.9 | loss of methanol |
| CO/C=C1\NCC1(F)Cl.S | 22.5 | 64.8 | loss of hydrogen sulfide |
| COC(S)C1=C(F)CN1.Cl | 28.2 | 69.3 | loss of hydrogen chloride |
| COC=S.FC1(Cl)CNC1 | 13.1 | 83.5 |  |

C=C(C)NC(S)(CO)NC

| product | reaction energy (kcal/mol) | barrier (kcal/mol) | kind |
|---|---|---|---|
| CNC([S-])(CO)[NH+]=C(C)C | 8.0 | 19.0 | [1,5] hydrogen shift |
| C=C(C)[NH2+]C([S-])(CO)NC | 14.5 | 31.9 | [1,3] hydrogen shift |